[1,3] hydrogen shift, calculated (gas phase, electronic energies; closed-shell steps only)

reaction energy in kcal/mol
- CC/N=C(/O)CCC(C)S → CCNC(=O)CCC(C)S: -15 ± 1
- CC1[BH2-][SH+]C(=O)C1(C)S → C[C@H]1[BH2-][S+]=C(O)[C@]1(C)S: -3 ± 1
- CNC(=N)C(N)OC → C/N=C(/N)C(N)OC: +4 ± 1
- CPC(N)OC(N)=O → CPC(N)OC(=N)O: +21 ± 1
- C=C(/C=N/C)NN → C/N=C/C(C)=N\N: -8 ± 1
- CN1CCN(N)[Si@H](C)[C@H]1N → CN1CCN(N)[Si-](C)C1[NH3+]: +54 ± 1
- C=CP1CC1C(C)=O → C=CP1C/C1=C(\C)O: +19 ± 1
- CCCCC(=O)N=S → CCC/C=C(\O)N=S: +9 ± 2
- COCC([SiH3])C(C)=O → C=C(O)C([SiH3])COC: +13 ± 1
- COCC([SiH3])C(C)=O → COC/C([SiH3])=C(/C)O: +7 ± 1
- CC(C)=C=NCO → C=C(C)/C=N/CO: -10 ± 1
- CC1C(=O)CC=C1Br → CC1C(O)=CC=C1Br: +10 ± 1
- CC1C(=O)CC=C1Br → CC1=C(O)CC=C1Br: +8 ± 1